Calculated relative energies of isomers, kcal/mol (gas phase, electronic energies; best shapes found)

isomer,energy
CC1=CC(C)SC1,0.0
C=C(C)CC(C)=S,15.5 ± 0.5
C=C(C)C(C)C=S,20.1 ± 0.5

isomer,energy
C=CC(=O)CC#CC,0.0
C=C=CCC(=O)C=C,2.9 ± 0.3
OC1=CCCC#CC1,17.1 ± 0.4
C=C=C=C/C(O)=C\C,17.4 ± 0.3
C=C=C(O)CC#CC,25.4 ± 0.3
C=C=C1CC1(O)C=C,32.5 ± 0.3

isomer,energy
N#CCC1=NCCCN1,0.0
CC1=NCCCN1C#N,7.1 ± 0.6
C=CCN/C(C)=N/C#N,14.8 ± 0.7
C=C1NCCCN1C#N,19.4 ± 0.6
C=NC(=C)N(C#N)CC,36.3 ± 0.6
C=C=NCCCNC#N,39.0 ± 0.6
C#CNCCCN=C=N,60.3 ± 0.6

isomer,energy
CC1=C(OP)CC(Cl)C1=O,0.0
C[C@@]1(P)C(=O)C[C@@H](Cl)C1=O,0.2 ± 0.7
C[C@]12P[C@@]1(O)[C@H](Cl)CC2=O,4.7 ± 0.7
CC1(P)C(=O)CC(Cl)=C1O,4.9 ± 0.7
C[C@]1(P)C(=O)[C@H](Cl)C=C1O,8.5 ± 0.7
CC(=P)C(=O)CC(Cl)C=O,18.2 ± 0.7
C/C(P)=C(/O)CC(Cl)=C=O,38.8 ± 0.7